Calculated reaction energies (gas phase, no zero-point energy; products apart; closed-shell steps only)

{"reactant": "COC(C)OC#CCF", "reactions_kcal_mol": [{"product": "C=COC.O=C=CCF", "reaction_energy": -10.2, "error": 0.6}, {"product": "COC(C)C(=C=O)CF", "reaction_energy": -32.8, "error": 0.6, "type": "[1,3] shift of a group"}, {"product": "C=C=C(F)OC(C)OC", "reaction_energy": -6.5, "error": 0.6, "type": "[1,3] shift of a group"}, {"product": "CC(=C=O)CF.CC=O", "reaction_energy": -29.6, "error": 0.6, "type": "loss of acetaldehyde"}]}


{"reactant": "NC1CCON1S", "reactions_kcal_mol": [{"product": "NC(CCO)N=S", "reaction_energy": -12.3, "error": 2.1}, {"product": "NC(CC[O-])N=[SH+]", "reaction_energy": 39.6, "error": 2.1, "type": "ring opening"}, {"product": "N=CCCONS", "reaction_energy": 14.0, "error": 0.5}, {"product": "CC=O.N/C=N/S", "reaction_energy": -21.4, "error": 0.5, "type": "loss of acetaldehyde"}]}


{"reactant": "CCCC1=C(N)COC=N1", "reactions_kcal_mol": [{"product": "C=C(N)/C(CCC)=N\\C=O", "reaction_energy": 1.3, "error": 0.7, "type": "ring opening"}, {"product": "CCCC1=NCOCC1=N", "reaction_energy": 5.0, "error": 0.7, "type": "[1,5] hydrogen shift"}, {"product": "CCCC1N=COCC1=N", "reaction_energy": 2.0, "error": 0.7, "type": "[1,3] hydrogen shift"}, {"product": "C=C(N)/C(=C\\CC)NC=O", "reaction_energy": -3.5, "error": 0.7}, {"product": "NC12CCCC1=NCOC2", "reaction_energy": -6.1, "error": 0.7}]}


{"reactant": "C=CCC(C)CCCON", "reactions_kcal_mol": [{"product": "C/C=C/CCON.C=CC", "reaction_energy": 21.6, "error": 0.7, "type": "loss of propene"}, {"product": "C[C@@H]1C[C@H](CON)[C@H](C)C1", "reaction_energy": -17.1, "error": 0.7}, {"product": "NOCCCC1CCCC1", "reaction_energy": -15.2, "error": 0.7}, {"product": "C#C.CC(C)CCCON", "reaction_energy": 37.5, "error": 0.7, "type": "loss of acetylene"}]}


{"reactant": "C=C1N=C(C)C1Cl", "reactions_kcal_mol": [{"product": "C=C=N/C(C)=C/Cl", "reaction_energy": 3.0, "error": 0.5, "type": "ring opening"}, {"product": "CC1=CC(CCl)=N1", "reaction_energy": 31.5, "error": 0.5, "type": "[1,5] shift of a group"}, {"product": "C=C1NC(=C)C1Cl", "reaction_energy": 4.3, "error": 0.5, "type": "[1,3] hydrogen shift"}, {"product": "CC1=NC(C)=C1Cl", "reaction_energy": 26.3, "error": 0.5, "type": "[1,5] hydrogen shift"}]}


{"reactant": "C=CC(C)=C=CC=C=O", "reactions_kcal_mol": [{"product": "CC1=C2C=CC(=O)CC12", "reaction_energy": 1.1, "error": 0.4}, {"product": "CC1=CC/C1=C/C=C=O", "reaction_energy": -5.7, "error": 0.4, "type": "ring closure (ring of 4)"}, {"product": "C#C/C(C)=C\\CC=C=O", "reaction_energy": 3.7, "error": 0.4, "type": "[1,5] shift of a group"}, {"product": "C=CC1=C(/C=C\\C=O)C1", "reaction_energy": 15.9, "error": 0.4}]}


{"reactant": "CSC1=C[C@@H]2C[C@H]12", "reactions_kcal_mol": [{"product": "CSC1=CCC=C1", "reaction_energy": -44.6, "error": 0.5, "type": "ring opening"}, {"product": "C=C1C=CC1SC", "reaction_energy": -13.4, "error": 0.5}, {"product": "C=C1C=C(SC)C1", "reaction_energy": -19.9, "error": 0.5}, {"product": "CSC1=CC=CC1", "reaction_energy": -44.8, "error": 0.5}]}


{"reactant": "C=C(C#COC)SCC", "reactions_kcal_mol": [{"product": "C=C.COC#CC(C)=S", "reaction_energy": 20.2, "error": 0.6, "type": "loss of ethylene"}, {"product": "CCSC(C)=C=C1CO1", "reaction_energy": 1.9, "error": 0.6}]}